Lowest calculated barriers found (electronic energies, gas phase; reactants and products apart; closed-shell steps only)

C=CC(=S)C=N.CC/C=N/CN

| product | reaction energy (kJ/mol) | barrier (kJ/mol) | kind |
|---|---|---|---|
| CCC1SC(C=N)=CCN1CN | -139 ± 4 | 34 ± 4 | [4+2] cycloaddition |
| CCC1CC=C(C=N)SN1CN | -112 ± 4 | 62 ± 4 | [4+2] cycloaddition |
| C/C=C(\S)C=N.C/C=C/N=C/N | -53 ± 4 | 107 ± 4 |  |
| N=CC(=S)CCCC/C=N/CN | -94 ± 4 | 292 ± 4 | addition |

---

CC1(C)CC(C)(S)O1

| product | reaction energy (kJ/mol) | barrier (kJ/mol) | kind |
|---|---|---|---|
| CC(=S)CC(C)(C)O | -32 ± 2 | 141 ± 2 |  |
| CC1=CC(C)(C)O1.S | 110 ± 2 | 226 ± 2 | loss of hydrogen sulfide |
| C=C(C)C.CC(=O)S | 10 ± 2 | 233 ± 2 | retro-[2+2] cycloaddition |
| C=C(C)S.CC(C)=O | 31 ± 2 | 237 ± 2 | retro-[2+2] cycloaddition |
| CC(=S)OC(C)(C)C | -43 ± 2 | 296 ± 2 |  |
| C.CC1(C)CC(=S)O1 | 24 ± 2 | 364 ± 9 | loss of methane |

---

PC#CC1CCC1

| product | reaction energy (kJ/mol) | barrier (kJ/mol) | kind |
|---|---|---|---|
| C1=[PH]=C1C1CCC1 | 17 ± 2 | 232 ± 9 |  |
| C=CC(C)C#CP | -13 ± 2 | 334 ± 9 |  |